Loss of methanol, calculated (electronic energies, gas phase; products apart; closed-shell steps only; machine-learned potential, ±0.6 kcal/mol)

(barrier, reaction energy; kcal/mol)
CO[C@@]1(S)C[C@@H]1C>>CC1CC1=S.CO  42.4  25.1
CO[C@@H](C)[C@@](O)(N=O)OC>>CO.COC(C)C(=O)N=O  48.5  19.4
C/N=C/[C@@H](C)[C@@](C)(N)OC>>C/N=C/C(C)C(C)=N.CO  51.6  14.3
C/N=C(\O)C(O)OC>>C/N=C(\O)C=O.CO  52.1  13.7
C=CCC(C)(NN)OC>>C=CC/C(C)=N/N.CO  53.0  7.2
COC(S)(CS)NN>>CO.N/N=C(\S)CS  55.5  4.3
COC(N)CN(C)S>>CN(S)/C=C\N.CO  57.9  16.9
CON1CNC(=O)CC1N>>CO.NC1=NCNC(=O)C1  59.2  -29.6
C=C/C(N)=C(/C)OC>>C=C=C(N)C=C.CO  76.5  31.3
C=NC[SiH2]C(C)OCO>>C=NC[SiH2]C(C)=O.CO  80.3  14.3
CO[C@@]1(S)C[C@@H]1C>>CC1=C(S)C1.CO  81.6  38.0
C=C(OC)/C(=C/C)ON>>C#C/C(=C/C)ON.CO  82.3  35.9